Loss of acetaldehyde, calculated barrier and reaction energy (gas phase, no zero-point energy; products apart; closed-shell steps only; machine-learned potential)

(barrier, reaction energy; kcal/mol)
CCOP1CC1 → C1CP1.CC=O: 89.5 ± 0.5, 21.9 ± 0.4
C=COC(O)CC1=CC1 → CC=O.O=CCC1=CC1: 34.8 ± 0.4, 3.9 ± 0.4
C=CO[C@H](NN)[C@@H](C)O → C=COCNN.CC=O: 95.8 ± 0.7, 16.6 ± 0.6
CC(O)N(CO)N=S → CC=O.OCNN=S: 57.7 ± 0.6, 17.8 ± 0.6
C=COC(O)CC1=CC1 → CC=O.O/C=C\C1=CC1: 48.0 ± 0.4, 3.7 ± 0.4
C#CC(C=C)OCC → C#C/C=C/C.CC=O: 45.2 ± 0.3, -2.8 ± 0.3
C[C@H](O)[C@@H](O)C(N)(Cl)Cl → CC=O.NC(Cl)(Cl)CO: 99.5 ± 0.6, 15.5 ± 0.6
CONCC(C)O → CC=O.CNOC: 95.5 ± 0.5, 17.8 ± 0.5
CC(O)OC#CS → CC=O.O=C=CS: 21.1 ± 0.5, -16.5 ± 0.5
C#CC(C=C)OCC → C=C=CC=C.CC=O: 44.6 ± 0.4, -2.8 ± 0.3